Calculated start, saddle point and product (gas phase, electronic energies; ±2 kcal/mol)

C=C1C=C=C(N=O)CC1N → C=C1C=C2/C(=N/O)[C@H]2[C@H]1N

Reactant (Å):
C 1.6 -0.0 -2.0
C 1.0 -0.1 -0.8
C 1.6 -0.7 0.4
C 0.8 -0.9 1.4
C -0.6 -0.7 1.5
N -1.2 -0.8 2.7
O -2.4 -0.7 2.9
C -1.3 -0.5 0.2
C -0.4 0.4 -0.7
N -0.3 1.8 -0.1
H 1.2 0.4 -2.9
H 2.6 -0.4 -2.1
H 2.6 -1.0 0.3
H -2.2 -0.0 0.4
H -1.4 -1.4 -0.3
H -0.9 0.5 -1.6
H 0.3 1.8 0.7
H -1.2 2.2 0.1

Transition state (Å), 26.7 kcal/mol above it:
C 1.6 0.1 -2.1
C 1.0 -0.1 -0.9
C 1.6 -0.8 0.3
C 0.8 -1.0 1.3
C -0.5 -0.8 1.6
N -1.3 -0.8 2.6
O -2.5 -0.3 2.3
C -1.2 -0.6 0.3
C -0.4 0.4 -0.6
N -0.3 1.8 -0.1
H 1.1 0.5 -2.9
H 2.6 -0.3 -2.2
H 2.6 -1.0 0.3
H -2.2 -0.2 1.1
H -1.4 -1.5 -0.2
H -1.0 0.5 -1.6
H 0.3 1.8 0.7
H -1.2 2.1 0.3

Product (Å), at 1.6 kcal/mol:
C 1.9 0.3 -2.0
C 1.1 -0.1 -1.0
C 1.5 -0.9 0.2
C 0.4 -1.3 0.8
C -0.6 -0.9 1.7
N -1.1 -0.7 2.8
O -2.3 -0.0 2.8
C -0.9 -0.8 0.2
C -0.4 0.2 -0.8
N -0.5 1.6 -0.4
H 1.5 1.0 -2.7
H 3.0 0.1 -2.0
H 2.5 -0.9 0.6
H -2.6 0.1 1.9
H -1.6 -1.6 -0.2
H -0.9 0.1 -1.8
H 0.1 1.8 0.4
H -1.4 1.9 -0.2

Bond lengths, start to saddle to product (Å; atoms in order): C8-H14 1.09, 1.39, 2.61; C4-C8 2.47, 2.29, 1.51; O7-H14 2.54, 1.27, 0.97